Computed activation energies (gas phase, no zero-point energy; from a machine-learned potential, ±0.5 kcal/mol)

O=[C:2](C=[O:1])[O:3]C#[C:4]F → O=[C:2]=C[O:1][C:4](F)=C=[O:3] ([3,3] sigmatropic shift): broken C2–O3; formed O1–C4; Ea = 40.9 kcal/mol

C[C@@:1]1([OH:2])[C@@H](P)O[C:3]1=C=O → C[C:1](C(P)O[CH:3]=C=O)=[O:2] (rearrangement): broken C1–C3, O2–H4; formed C3–H4; Ea = 54.8 kcal/mol

CC[C:1]1(C#[N:2])C[N:3]1[CH3:4] → CC[C:1](=C=[NH:2])C[N:3]=[CH2:4] (rearrangement): broken C1–N3, C4–H5; formed N2–H5; Ea = 50.2 kcal/mol

C[CH2:1][C:2]1(C#N)C[N:3]1C → C/[CH:1]=[C:2](/C#N)C[NH:3]C (rearrangement): broken C1–H4, C2–N3; formed N3–H4; Ea = 72.1 kcal/mol

O=CC(C=[S:2])=[C:1]=O → O=CC1=C[S:2][C:1]1=O (ring closure (ring of 4)): formed C1–S2; Ea = 5.5 kcal/mol

O=[C:1]=C(C=S)C=[O:2] → O=[C:1]1C(C=S)=C[O:2]1 (ring closure (ring of 4)): formed C1–O2; Ea = 17.2 kcal/mol

O=C=[C:1](C=[S:3])[CH:2]=O → O=C=[C:1]=C[SH:3].[O+]#[C-:2] (loss of carbon monoxide): broken C1–C2, C2–H4; formed S3–H4; Ea = 41.7 kcal/mol

O=CC(=[C:1]=O)[CH:2]=S → O=CC([CH:1]=O)=[C:2]=S ([1,3] hydrogen shift): broken C2–H3; formed C1–H3; Ea = 46.2 kcal/mol